Calculated reactions, lowest barriers found (gas phase, electronic energies; relative to separate molecules; products apart, ions in contact; closed-shell steps only)

reactant: CC[C@@H]1[C@@H](C)NC[C@H]1Cl
product: CCC1=CCNC1C.Cl
barrier: 52.0 ± 0.6 kcal/mol
reaction energy: 17.9 ± 0.6 kcal/mol

reactant: CC[C@@H]1[C@@H](C)NC[C@H]1Cl
product: CC[C@H]1C=CN[C@@H]1C.Cl
barrier: 57.8 ± 0.6 kcal/mol
reaction energy: 15.4 ± 0.6 kcal/mol

reactant: CC[C@@H]1[C@@H](C)NC[C@H]1Cl
product: C=C[C@@H](CC)[C@H](Cl)CN
barrier: 70.5 ± 0.6 kcal/mol
reaction energy: 14.7 ± 0.6 kcal/mol

reactant: CC[C@@H]1[C@@H](C)NC[C@H]1Cl
product: CC[C@H]1[C-](Cl)C[NH2+][C@@H]1C
barrier: 72.7 ± 0.6 kcal/mol
reaction energy: 65.7 ± 0.6 kcal/mol

reactant: CC[C@@H]1[C@@H](C)NC[C@H]1Cl
product: C/C=N/CC(Cl)CCC
barrier: 105.1 ± 0.6 kcal/mol
reaction energy: 9.0 ± 0.6 kcal/mol

reactant: CC[C@@H]1[C@@H](C)NC[C@H]1Cl
product: C=N[C@H](C)[C@@H](CC)CCl
barrier: 109.4 ± 0.7 kcal/mol
reaction energy: 14.9 ± 0.6 kcal/mol

reactant: CCCCC(=C=O)C(C)=O
product: CCCC/C(C=O)=C1/CO1
barrier: 65.8 ± 0.4 kcal/mol
reaction energy: 36.8 ± 0.4 kcal/mol

reactant: CCCCC(=C=O)C(C)=O
product: C=C(O)C(=C=O)CCCC
barrier: 67.2 ± 0.4 kcal/mol
reaction energy: 16.2 ± 0.4 kcal/mol

reactant: CCCCC(=C=O)C(C)=O
product: C=C.CCC(=C=O)C(C)=O
barrier: 96.9 ± 2.0 kcal/mol
reaction energy: 25.8 ± 0.4 kcal/mol

reactant: C=N[C@]1(/C=C/C)S[C@@H]1C
product: C=NC1=C[C@@H](C)S[C@@H]1C
barrier: 41.0 ± 2.1 kcal/mol
reaction energy: -15.3 ± 0.6 kcal/mol

reactant: C=N[C@]1(/C=C/C)S[C@@H]1C
product: C=CSC(/C=C/C)=N\C
barrier: 42.4 ± 0.6 kcal/mol
reaction energy: 2.7 ± 0.6 kcal/mol

reactant: C=N[C@]1(/C=C/C)S[C@@H]1C
product: C=C/C=C(\N=C)C(C)S
barrier: 56.3 ± 0.6 kcal/mol
reaction energy: 2.1 ± 0.6 kcal/mol

reactant: C=N[C@]1(/C=C/C)S[C@@H]1C
product: C=CC(S)(/C=C/C)N=C
barrier: 61.7 ± 0.6 kcal/mol
reaction energy: 10.2 ± 0.6 kcal/mol

reactant: C[C@H](C#N)[C@@H]1OCCS1
product: C/C(C#N)=C\OCCS
barrier: 65.5 ± 0.6 kcal/mol
reaction energy: 14.3 ± 0.6 kcal/mol

reactant: C[C@H](C#N)[C@@H]1OCCS1
product: C/C(C#N)=C/SCCO
barrier: 65.5 ± 0.6 kcal/mol
reaction energy: 8.2 ± 0.6 kcal/mol

reactant: C[C@H](C#N)[C@@H]1OCCS1
product: CC(C#N)/C=[O+]/CC[S-]
barrier: 73.7 ± 2.1 kcal/mol
reaction energy: 69.1 ± 2.1 kcal/mol

reactant: C[C@H](C#N)[C@@H]1OCCS1
product: C=CO[C@H](S)[C@H](C)C#N
barrier: 78.1 ± 2.1 kcal/mol
reaction energy: 19.0 ± 0.6 kcal/mol

reactant: C[C@H](C#N)[C@@H]1OCCS1
product: C=CS[C@@H](O)[C@H](C)C#N
barrier: 78.4 ± 0.6 kcal/mol
reaction energy: 11.9 ± 0.6 kcal/mol

reactant: C[C@H](C#N)[C@@H]1OCCS1
product: CCC1(C#N)OCCS1
barrier: 93.9 ± 0.7 kcal/mol
reaction energy: 2.3 ± 0.6 kcal/mol

reactant: C[C@H](C#N)[C@@H]1OCCS1
product: C[C@@H]1C(=N)[C@H]2CO[C@@H]1S2
barrier: 96.8 ± 0.7 kcal/mol
reaction energy: 4.9 ± 0.6 kcal/mol

reactant: COC1=CC1NO
product: C=C(/C=[NH+]\[O-])OC
barrier: 18.7 ± 0.5 kcal/mol
reaction energy: -38.9 ± 0.5 kcal/mol

reactant: COC1=CC1NO
product: CO[C]/C=C\NO
barrier: 29.0 ± 0.5 kcal/mol
reaction energy: 0.6 ± 0.5 kcal/mol

reactant: COC1=CC1NO
product: C=[O+]/[C-]=C\C=N.O
barrier: 51.9 ± 0.6 kcal/mol
reaction energy: 6.6 ± 0.5 kcal/mol

reactant: CCN[Si](C)(O)C#CC(C)C
product: C.CCN[Si](=O)C#CC(C)C
barrier: 63.6 ± 0.8 kcal/mol
reaction energy: 34.0 ± 0.8 kcal/mol

reactant: CCN[Si](C)(O)C#CC(C)C
product: CC(C)C1=C[Si@](C)(O)N[C@H]1C
barrier: 76.2 ± 2.1 kcal/mol
reaction energy: -24.3 ± 0.8 kcal/mol

reactant: CCN[Si](C)(O)C#CC(C)C
product: C.C=N[Si](C)(O)C#CC(C)C
barrier: 89.0 ± 2.2 kcal/mol
reaction energy: 23.0 ± 0.8 kcal/mol

reactant: CCN[Si](C)(O)C#CC(C)C
product: CC(C)C1=C[Si](C)(O)NCC1
barrier: 90.5 ± 0.8 kcal/mol
reaction energy: -21.7 ± 0.8 kcal/mol

reactant: C/C=C(\F)C(C)CC=N
product: C=CNC(C)/C(F)=C/C
barrier: 43.3 ± 0.6 kcal/mol
reaction energy: 6.9 ± 0.6 kcal/mol

reactant: C/C=C(\F)C(C)CC=N
product: C=C/C(F)=C/C.C=CN
barrier: 61.4 ± 0.6 kcal/mol
reaction energy: 24.1 ± 0.6 kcal/mol

reactant: C/C=C(\F)C(C)CC=N
product: CC[C@]1(F)N=CC[C@@H]1C
barrier: 80.1 ± 0.7 kcal/mol
reaction energy: -18.8 ± 0.6 kcal/mol

reactant: CC/C(=N\OCCN)OCO
product: C=O.CCC(=O)NOCCN
barrier: 24.6 ± 0.8 kcal/mol
reaction energy: 13.7 ± 0.8 kcal/mol

reactant: CC/C(=N\OCCN)OCO
product: C=O.CC/C(O)=N\OCCN
barrier: 54.5 ± 0.8 kcal/mol
reaction energy: 17.1 ± 0.8 kcal/mol

reactant: CC/C(=N\OCCN)OCO
product: CCC1(OCO)NCCON1
barrier: 62.9 ± 0.8 kcal/mol
reaction energy: 3.2 ± 0.8 kcal/mol

reactant: CC/C(=N\OCCN)OCO
product: CC=C=NOCCN.OCO
barrier: 89.5 ± 0.8 kcal/mol
reaction energy: 40.1 ± 0.8 kcal/mol

reactant: O=C(F)O[C@]12C[C@H](CN1)NO2
product: O=C1CC(NOC(=O)F)CN1
barrier: 39.9 ± 0.8 kcal/mol
reaction energy: -22.1 ± 0.8 kcal/mol

reactant: O=C(F)O[C@]12C[C@H](CN1)NO2
product: O=C(F)OC1=NCC(NO)C1
barrier: 52.2 ± 0.8 kcal/mol
reaction energy: -0.5 ± 0.8 kcal/mol

reactant: O=C(F)O[C@]12C[C@H](CN1)NO2
product: O=C(F)OC1=CC(NO)CN1
barrier: 59.0 ± 0.8 kcal/mol
reaction energy: 8.6 ± 0.8 kcal/mol

reactant: O=C(F)O[C@]12C[C@H](CN1)NO2
product: O=C(F)O[C@]12[CH-][C@H](C[NH2+]1)NO2
barrier: 75.2 ± 0.8 kcal/mol
reaction energy: 58.5 ± 0.8 kcal/mol

reactant: O=C(F)O[C@]12C[C@H](CN1)NO2
product: C1[NH+]=C2CC1NO2.O=C([O-])F
barrier: 77.9 ± 0.8 kcal/mol
reaction energy: 74.0 ± 0.9 kcal/mol

reactant: O=C(F)O[C@]12C[C@H](CN1)NO2
product: O=NC1C[NH2+][C-](OC(=O)F)C1
barrier: 88.6 ± 0.8 kcal/mol
reaction energy: 59.1 ± 0.8 kcal/mol

reactant: O=C(F)O[C@]12C[C@H](CN1)NO2
product: C1N=C2CC1NO2.O=C(O)F
barrier: 94.8 ± 0.8 kcal/mol
reaction energy: 79.1 ± 0.9 kcal/mol

reactant: O=C(F)O[C@]12C[C@H](CN1)NO2
product: CC1CN=C(OC(=O)F)ON1
barrier: 94.9 ± 0.8 kcal/mol
reaction energy: -1.0 ± 0.8 kcal/mol

reactant: O=C(F)O[C@]12C[C@H](CN1)NO2
product: CC1(OC(=O)F)NCC=NO1
barrier: 104.4 ± 0.8 kcal/mol
reaction energy: -7.7 ± 0.8 kcal/mol

reactant: C/C=C\C/C=C/C
product: C=C[C@H]1C[C@H]1CC
barrier: 43.6 ± 0.4 kcal/mol
reaction energy: 6.6 ± 0.3 kcal/mol

reactant: C/C=C\C/C=C/C
product: C/C=C/[C@H]1C[C@H]1C
barrier: 65.1 ± 0.3 kcal/mol
reaction energy: 5.4 ± 0.3 kcal/mol

reactant: C/C=C\C/C=C/C
product: C=C[C@H]1C[C@@H]1CC
barrier: 67.7 ± 0.4 kcal/mol
reaction energy: 6.8 ± 0.3 kcal/mol

reactant: C/C=C\C/C=C/C
product: C#CC.C=CCC
barrier: 71.5 ± 0.3 kcal/mol
reaction energy: 35.7 ± 0.3 kcal/mol

reactant: C/C=C\C/C=C/C
product: CCC1CC=CC1
barrier: 92.1 ± 0.3 kcal/mol
reaction energy: -16.2 ± 0.3 kcal/mol

reactant: C=C(O)CN.N/C=C(/F)PF
product: C[C@](O)(CN)[C@@H](N)/C(F)=P\F
barrier: 31.0 ± 0.8 kcal/mol
reaction energy: -23.1 ± 0.8 kcal/mol

reactant: C=C(O)CN.N/C=C(/F)PF
product: N=C[C@](F)(C[C@H](O)CN)PF
barrier: 42.2 ± 0.8 kcal/mol
reaction energy: -22.0 ± 0.8 kcal/mol

reactant: CC1C[SiH2]NS1
product: CC(=S)C[SiH2]N
barrier: 73.1 ± 0.4 kcal/mol
reaction energy: -4.1 ± 0.4 kcal/mol

reactant: CC1C[SiH2]NS1
product: C[C@H]1C[Si@H](N)S1
barrier: 75.5 ± 0.4 kcal/mol
reaction energy: -29.3 ± 0.4 kcal/mol

reactant: CC1C[SiH2]NS1
product: CC(C)SN=[SiH2]
barrier: 87.1 ± 0.4 kcal/mol
reaction energy: 37.7 ± 0.4 kcal/mol